[1,3] hydrogen shift, calculated (gas phase, electronic energies; closed-shell steps only)

(barrier, reaction energy; kcal/mol)
- C#CSC(N)(S)C(=C)C → C#CSC([NH3+])([S-])C(=C)C: 37.5 ± 0.6, 22.4 ± 0.6
- COC(C)/C(O)=C\N → CO[C@H](C)[C@@H](O)C=N: 68.8 ± 0.6, -3.4 ± 0.6
- C=C1N2C[C@H](C(C)=O)[C@@]12F → C=C(O)[C@H]1CN2C(=C)[C@]12F: 70.2 ± 0.7, 11.2 ± 0.7
- CCC1C=NNC1 → CCC1CN=NC1: 108.5 ± 2.1, 1.4 ± 0.5
- [BH3-]/[O+]=C(/C)C=N → BOC(C)C=N: 13.9 ± 0.4, -36.4 ± 0.4
- CP(C)CC(=O)/C=C(/[O-])CC=O → CP(C)/C=C(\[O-])CC(=O)CC=O: 66.6 ± 0.8, 14.9 ± 0.8
- C=CC(C)/C(Cl)=N/C#CCS → C=C/C(C)=C(/Cl)NC#CCS: 70.3 ± 0.8, 6.8 ± 0.8
- S=NC1CC=CO1 → [S-]NC1C=CC=[O+]1: 40.8 ± 2.1, 10.7 ± 2.1
- CCCC(C)(CC)C(C)=O → C=C(O)C(C)(CC)CCC: 68.1 ± 0.4, 11.7 ± 0.4
- OC=C=C(N=C(Cl)Cl)NO → O=C/C=C(\N=C(Cl)Cl)NO: 36.4 ± 0.7, -28.0 ± 0.7
- Cc1n[nH][nH]c1=N → Cc1n[nH]nc1N: 46.4 ± 0.5, -24.0 ± 0.5
- CP(C)CC(=O)/C=C(/[O-])CC=O → CP(C)CC(=O)CC(=O)/C=C/[O-]: 58.5 ± 0.8, 1.7 ± 0.8
- CSC1=C(C)OCC1=O → C=C1[OH+]CC([O-])=C1SC: 84.0 ± 0.6, 66.4 ± 0.6
- O=C1[C@H]2[C@H]1C2(F)F → OC1=C2C1C2(F)F: 85.0 ± 0.5, 33.6 ± 0.5
- C[C@]12C[C@@]1(N)CCC2=O → C[C@]12C[C@@]1(N)CC=C2O: 81.8 ± 0.7, 14.6 ± 0.6